Calculated reaction energies (gas phase, no zero-point energy; reactants and products apart; ±0.6 kcal/mol)

Start: N=C1[C@@H](N)[C@@H]1S

| product | reaction energy (kcal/mol) | kind |
|---|---|---|
| N/C=C(/N)C=S | -31.8 |  |
| N#CC(S)CN | -38.1 |  |


Start: CC/C=C(/O)C(=S)Cl

| product | reaction energy (kcal/mol) | kind |
|---|---|---|
| C/C=C/C(O)=C(\S)Cl | 1.4 | [1,5] hydrogen shift |
| CC/C=C(/[O-])C#[S+].Cl | 49.5 | loss of hydrogen chloride |
| CC[C@@H]1C(=O)[C@]1(S)Cl | 20.4 |  |
| C=C/C(O)=C(/Cl)SC | 0.3 | [1,5] shift of a group |


Start: C=C(Cl)CN1CC1O

| product | reaction energy (kcal/mol) | kind |
|---|---|---|
| C=C(Cl)CNCC=O | -15.5 |  |
| C=C(Cl)C/[N+]([CH2-])=C/O | 23.7 | ring opening |
| C=C(Cl)C/N=C(/C)O | -29.1 |  |
| C=C(Cl)CN(C)C=O | -33.0 |  |
| C#CCN1CC1O.Cl | 33.2 | loss of hydrogen chloride |


Start: CC(=C=S)CF.O=C1C=C(Cl)C1

| product | reaction energy (kcal/mol) | kind |
|---|---|---|
| C/C(=C/F)C(=S)C1(Cl)CC(=O)C1 | -28.1 | addition |
| C/C(=C/F)C(=S)[C@@H]1C(=O)C[C@H]1Cl | -32.5 | addition |
| C=C(CF)C(=S)C1(O)C=C(Cl)C1 | -11.0 | addition |
| C[C@@]1(CF)C(=S)OC2=C[C@@]1(Cl)C2 | 22.5 | [4+2] cycloaddition |


Start: CC(C)C1C=C(B(O)O)C1

| product | reaction energy (kcal/mol) | kind |
|---|---|---|
| C=C(/C=C/C(C)C)B(O)O | -8.8 | ring opening |
| C=C(/C=C\C(C)C)B(O)O | -5.6 | ring opening |
| C=CC.OB(O)C1C=CC1 | 28.1 | loss of propene |


Start: FC(F)C1C=CC1

| product | reaction energy (kcal/mol) | kind |
|---|---|---|
| C=C/C=C\C(F)F | -7.7 | ring opening |
| C=C/C=C/C(F)F | -9.6 | ring opening |
| F.F/C=C1/C=CC1 | 21.9 | loss of hydrogen fluoride |
| F[C@@H]1C=CC[C@H]1F | -18.3 |  |